Lowest calculated barriers found (gas phase, no zero-point energy; reactants and products apart; closed-shell steps only; machine-learned potential)

**CSC(N)CC(C)=N**
1. C=C(C)N.CSC=N; barrier 50 ± 1 kcal/mol, ΔE = 18 ± 1 kcal/mol
2. [CH2-][S+]1C(N)CC1(C)N; barrier 52 ± 1 kcal/mol, ΔE = 45 ± 1 kcal/mol
3. C=C(N)CC(N)SC; barrier 66 ± 1 kcal/mol, ΔE = 3 ± 1 kcal/mol
4. C=CSC.CC#N.N; barrier 71 ± 1 kcal/mol, ΔE = 21 ± 1 kcal/mol
5. CC#N.CSC(C)N; barrier 99 ± 1 kcal/mol, ΔE = 4 ± 1 kcal/mol


**C[C@@H]1C[C@@]12C[C@@]2(F)SN**
1. C[C@@H]1C[C@@]12C=C2SN.F; barrier 69 ± 1 kcal/mol, ΔE = 36 ± 1 kcal/mol
2. CC(CC1=C(F)C1)SN; barrier 75 ± 2 kcal/mol, ΔE = 16 ± 1 kcal/mol
3. C[C@@H]1C=C1C[C@@H](F)SN; barrier 86 ± 2 kcal/mol, ΔE = 10 ± 1 kcal/mol
4. CC1=C(C(C)(F)SN)C1; barrier 89 ± 2 kcal/mol, ΔE = 5 ± 1 kcal/mol


**CC1=CSC=C(N)C1F**
1. CC1=CSCC(=N)C1F; barrier 68 ± 1 kcal/mol, ΔE = 3 ± 1 kcal/mol
2. C#CC.N/C(C=S)=C\F; barrier 75 ± 1 kcal/mol, ΔE = 57 ± 1 kcal/mol
3. CC1=CSC=C([NH3+])[C-]1F; barrier 79 ± 1 kcal/mol, ΔE = 66 ± 1 kcal/mol
4. C#CN.C/C(C=S)=C\F; barrier 79 ± 1 kcal/mol, ΔE = 64 ± 1 kcal/mol


**C=C(C)/C(=C\C)NS**
1. C=C(C)/C(CC)=[NH+]/[S-]; barrier 26 ± 1 kcal/mol, ΔE = -8 ± 1 kcal/mol
2. C=CC(NS)=C(C)C; barrier 40 ± 1 kcal/mol, ΔE = 0 ± 1 kcal/mol
3. CC1=C(NS)C(C)C1; barrier 44 ± 1 kcal/mol, ΔE = 4 ± 1 kcal/mol
4. C=C(C)/C(CC)=N\S; barrier 60 ± 1 kcal/mol, ΔE = -6 ± 1 kcal/mol


**C=C[N+](C)(C)[BH2-]C**
1. C=C.CBN(C)C; barrier 52 ± 1 kcal/mol, ΔE = -15 ± 1 kcal/mol
2. C.C=CN(C)BC; barrier 75 ± 1 kcal/mol, ΔE = -26 ± 1 kcal/mol
3. C.C=C1[BH2-][N+]1(C)C; barrier 77 ± 1 kcal/mol, ΔE = 20 ± 1 kcal/mol
4. C=C1[BH-](C)[N+]1(C)C.[H][H]; barrier 77 ± 1 kcal/mol, ΔE = 29 ± 1 kcal/mol
5. BN(C)C.C=CC; barrier 79 ± 1 kcal/mol, ΔE = -9 ± 1 kcal/mol
6. C=C[N+]1(C)C[BH-]1C.[H][H]; barrier 84 ± 1 kcal/mol, ΔE = 26 ± 1 kcal/mol


**C=C1NCO1.NCC(=S)CBr**
1. CC1(NCC(=S)CBr)NCO1; barrier 45 ± 1 kcal/mol, ΔE = -29 ± 1 kcal/mol
2. S=C(CBr)CNCC1NCO1; barrier 68 ± 2 kcal/mol, ΔE = -15 ± 1 kcal/mol